Calculated reactions, lowest barriers found (gas phase, no zero-point energy; relative to the pair in contact; machine-learned potential, ±1.1 kcal/mol)

reaction, reaction energy, barrier (kcal/mol)
C=C(CC=O)C(F)F.[O-]c1ccccc1 >> C=C(CC(O)Oc1[c-]cccc1)C(F)F  +30.7  31.2
C=C(CC=O)C(F)F.[O-]c1ccccc1 >> C=C([CH-]C(O)Oc1ccccc1)C(F)F  +22.5  47.7
C=C(CC=O)C(F)F.[O-]c1ccccc1 >> C=C(C[C-](O)Oc1ccccc1)C(F)F  +42.5  71.8